Calculated reaction path (gas phase, no zero-point energy; from a machine-learned potential, ±1.3 kcal/mol)

FC1=C(Cl)C2C=C1O2 → O=C1C=CC(Cl)=C1F (ring opening)

Start (Å)
F 0.9 -2.2 0.5
C 0.3 -1.1 0.3
C 0.7 -0.1 -0.6
Cl 1.9 -0.1 -1.8
C -0.6 0.8 -0.4
C -0.5 0.7 1.1
C -1.0 -0.6 0.8
O -1.6 -0.1 -0.5
H -0.6 1.7 -1.1
H 0.2 1.0 1.8

Saddle point (Å), 17 kcal/mol above the start
F 0.8 -2.4 0.0
C 0.4 -1.2 0.1
C 0.7 -0.1 -0.6
Cl 1.8 -0.1 -2.0
C -0.3 1.0 -0.2
C -0.5 0.7 1.1
C -0.9 -0.7 0.8
O -1.7 -0.2 -0.3
H -0.2 1.9 -0.8
H -0.3 1.2 2.0

Product (Å), -118 kcal/mol from the start
F 0.2 -2.4 -0.8
C 0.1 -1.1 -0.4
C 0.9 -0.1 -0.7
Cl 2.3 -0.0 -1.6
C 0.4 1.1 0.0
C -0.7 0.8 0.7
C -1.0 -0.6 0.5
O -1.9 -1.3 1.0
H 0.8 2.1 -0.0
H -1.3 1.5 1.4

Bond lengths, start to saddle to product (Å; atoms in order): C5–O8 1.45, 1.88, 3.46